Calculated reactions, lowest barriers found (electronic energies, gas phase; relative to separate molecules; products apart, ions in contact)

Start: C1=CC=c2cnc=1o2.CCC(=N)SN
  CC[C-]1NC2=CC=C3C=NC2(O3)[S+]1N   Ea = 4.9 ± 1.0 kcal/mol, ΔE = -49.0 ± 1.2 kcal/mol
  C1=CC2=C[N-]C(=C1)O2.CCC(=N)[S+]=N   Ea = 12.7 ± 2.3 kcal/mol, ΔE = -11.3 ± 2.2 kcal/mol

* * *

Start: C[C@@H]1O[C@@](C)(Cl)C[C@]1(F)N=O
  CC1=C[C@](F)(N=O)[C@H](C)O1.Cl   Ea = 35.1 ± 0.8 kcal/mol, ΔE = 16.9 ± 0.8 kcal/mol
  C=C1C[C@](F)(N=O)[C@H](C)O1.Cl   Ea = 36.7 ± 0.8 kcal/mol, ΔE = 21.7 ± 0.8 kcal/mol
  C=COC(C)(Cl)C/C(F)=N/O   Ea = 45.7 ± 0.8 kcal/mol, ΔE = 6.1 ± 0.8 kcal/mol
  CC(=O)C[C@](F)(N=O)[C@H](C)Cl   Ea = 68.0 ± 0.8 kcal/mol, ΔE = 3.4 ± 0.8 kcal/mol
  CC1=C(N=O)CC(C)(Cl)O1.F   Ea = 70.3 ± 0.8 kcal/mol, ΔE = 2.8 ± 0.8 kcal/mol
  C[C@@H]1O[C@@](C)(Cl)C=C1N=O.F   Ea = 70.4 ± 0.8 kcal/mol, ΔE = 13.3 ± 2.1 kcal/mol
  C=C[C@](F)(C[C@@](C)(O)Cl)N=O   Ea = 72.1 ± 0.8 kcal/mol, ΔE = 14.8 ± 0.8 kcal/mol
  C/C(Cl)=C/[C@](F)(N=O)[C@H](C)O   Ea = 83.5 ± 0.8 kcal/mol, ΔE = 17.8 ± 0.8 kcal/mol

* * *

Start: CN[C@@](C)(N)[C@@H](C)O
  CC(=N)C(C)O.CN   Ea = 48.1 ± 0.6 kcal/mol, ΔE = 13.7 ± 0.6 kcal/mol
  C/N=C(\C)C(C)O.N   Ea = 62.4 ± 0.6 kcal/mol, ΔE = 9.2 ± 0.6 kcal/mol